Calculated reactions, lowest barriers found (gas phase, electronic energies; products apart; closed-shell steps only; from a machine-learned potential, ±0.5 kcal/mol)

Start: O=C=C1C=CCCO1
* O=CC1=CC=CCO1, Ea = 58 kcal/mol, reaction energy -12 kcal/mol  ([1,5] hydrogen shift)
* C=CC=C=C=O.C=O, Ea = 60 kcal/mol, reaction energy 38 kcal/mol  (retro-[4+2] cycloaddition)
* O=C1C2=CC1CCO2, Ea = 61 kcal/mol, reaction energy 54 kcal/mol  (ring closure (ring of 4))
* C1=CCOC=C1.[C-]#[O+], Ea = 64 kcal/mol, reaction energy -9 kcal/mol  (loss of carbon monoxide)
* O=C=C=CCCC=O, Ea = 80 kcal/mol, reaction energy 8 kcal/mol


Start: NC1C2=NN=CCN21
* N/C=C1/N=[N+]=CC[N-]1, Ea = 6 kcal/mol, reaction energy -14 kcal/mol  (ring opening)
* [C-]#[N+]/N=C\C/N=C/N, Ea = 29 kcal/mol, reaction energy -12 kcal/mol
* N[C@H]1[C@@H]2N=NC=CN12, Ea = 56 kcal/mol, reaction energy -6 kcal/mol  ([1,5] hydrogen shift)
* N=CC1N=CC=NN1, Ea = 56 kcal/mol, reaction energy -33 kcal/mol
* NC1=NCC=NN=C1, Ea = 70 kcal/mol, reaction energy -38 kcal/mol